Calculated relative energies of isomers, kcal/mol (gas phase, no zero-point energy; best shapes found; from a machine-learned potential, ±0.6 kcal/mol)

| isomer | energy |
|---|---|
| CC(=O)NCC(F)F | 0.0 |
| C[C@@]1(F)NC[C@H](F)O1 | 8.2 |
| C/C(O)=N\CC(F)F | 12.9 |
| CC(=N)OCC(F)F | 18.0 |
| C=C(O)NCC(F)F | 26.3 |

---

| isomer | energy |
|---|---|
| CNC(=O)CCF | 0.0 |
| C/N=C(/O)CCF | 14.4 |
| CN/C(O)=C/CF | 24.4 |
| CN/C(O)=C\CF | 24.5 |
| CN[C@@]1(O)C[C@H]1F | 40.1 |
| C[NH2+]/C([O-])=C\CF | 40.1 |
| C[NH2+]/C([O-])=C/CF | 41.0 |

---

| isomer | energy |
|---|---|
| C=C(C)CNC(=O)CS(C)=O | 0.0 |
| CS(=O)CC1=NCC(C)(C)O1 | 0.4 |
| C=C1CNC(O)(CS(C)=O)C1 | 11.4 |
| C=C(C)C/N=C(\O)CS(C)=O | 13.7 |
| C=C(C)COC(=N)CS(C)=O | 21.2 |
| C=C(C)CN/C(O)=C\S(C)=O | 22.8 |
| C=C(C)CN/C([O-])=C\[S+](C)O | 27.2 |
| C=C(C)CNC(=O)C[S+]([CH2-])O | 29.9 |
| CS(=O)/C=C(/[O-])[NH+]1CC1(C)C | 35.2 |

---

| isomer | energy |
|---|---|
| C=N[C@@H](C)[C@]12CSP1C2 | 0.0 |
| C/C=N/CP1CC1C=S | 13.5 |
| C=N[C@@H](C)[C@@]1(C=S)CP1 | 16.4 |
| C=NC(C)/C(C=S)=C\P | 19.7 |
| C=NC(C)/C(C=P)=C/S | 21.6 |
| C=NC(C)/C(=C/S)P=C | 23.3 |
| C/C=N/CS/C=C1\CP1 | 29.3 |
| C=NC(C)C(C=S)=[PH]=C | 43.2 |